Computed reactions, easiest found (gas phase, no zero-point energy; products apart; closed-shell steps only; machine-learned potential)

Reactant: N=CC=C=CCNO
Product: [NH-]/C=C/C=C/C[NH+]=O
Barrier: 29.3 ± 0.6 kcal/mol
Reaction energy: 11.9 ± 2.1 kcal/mol

Reactant: N=CC=C=CCNO
Product: C#CCCNO.C#N
Barrier: 46.7 ± 0.6 kcal/mol
Reaction energy: 13.1 ± 0.6 kcal/mol

Reactant: N=CC=C=CCNO
Product: N/C=C\C#CCNO
Barrier: 56.2 ± 0.6 kcal/mol
Reaction energy: -1.7 ± 0.6 kcal/mol

Reactant: N=CC=C=CCNO
Product: N=CC=C=CC=N.O
Barrier: 60.5 ± 0.6 kcal/mol
Reaction energy: -26.3 ± 0.6 kcal/mol

Reactant: N=CC=C=CCNO
Product: N/C=C\C1=CC1NO
Barrier: 69.8 ± 0.6 kcal/mol
Reaction energy: 11.4 ± 0.6 kcal/mol

Reactant: N=CC=C=CCNO
Product: N=C/C=C\C1CNO1
Barrier: 71.4 ± 0.6 kcal/mol
Reaction energy: 1.1 ± 0.6 kcal/mol


Reactant: FC1=C=CCCC1
Product: C#CC(=C)F.C=C
Barrier: 48.3 ± 0.5 kcal/mol
Reaction energy: 20.7 ± 0.5 kcal/mol

Reactant: FC1=C=CCCC1
Product: C=C=C(F)CC=C
Barrier: 56.4 ± 0.5 kcal/mol
Reaction energy: -3.2 ± 0.5 kcal/mol

Reactant: FC1=C=CCCC1
Product: F[C@@H]1C2=CCC[C@@H]21
Barrier: 61.6 ± 0.6 kcal/mol
Reaction energy: 9.9 ± 0.5 kcal/mol


Reactant: COC(=O)C1C=CCCC1
Product: C1=CCCC=C1.COC=O
Barrier: 68.6 ± 0.4 kcal/mol
Reaction energy: 27.1 ± 0.4 kcal/mol

Reactant: COC(=O)C1C=CCCC1
Product: CO/C(O)=C1\C=CCCC1
Barrier: 73.1 ± 0.4 kcal/mol
Reaction energy: 23.0 ± 0.4 kcal/mol

Reactant: COC(=O)C1C=CCCC1
Product: COC1C=CCCC1.[C-]#[O+]
Barrier: 101.7 ± 2.0 kcal/mol
Reaction energy: 26.1 ± 0.4 kcal/mol

Reactant: COC(=O)C1C=CCCC1
Product: C=O.O[C]C1C=CCCC1
Barrier: 107.1 ± 0.4 kcal/mol
Reaction energy: 87.9 ± 0.4 kcal/mol


Reactant: C[Si](C)(C)[C@@H]1CCC=C[C@H]1Br
Product: Br.C[Si](C)(C)C1C=CC=CC1
Barrier: 36.5 ± 0.8 kcal/mol
Reaction energy: 19.0 ± 0.8 kcal/mol

Reactant: C[Si](C)(C)[C@@H]1CCC=C[C@H]1Br
Product: C=C/C=C\Br.C=C[Si](C)(C)C
Barrier: 73.0 ± 0.8 kcal/mol
Reaction energy: 45.4 ± 0.8 kcal/mol

Reactant: C[Si](C)(C)[C@@H]1CCC=C[C@H]1Br
Product: BrC1C=CCCC1.C=[Si](C)C
Barrier: 95.8 ± 0.8 kcal/mol
Reaction energy: 51.3 ± 0.8 kcal/mol


Reactant: C[C@@H]1CN=C[C@H](O)O1
Product: CC(O)C/N=C\C=O
Barrier: 46.1 ± 0.6 kcal/mol
Reaction energy: 9.6 ± 0.6 kcal/mol

Reactant: C[C@@H]1CN=C[C@H](O)O1
Product: CC1C=NC=CO1.O
Barrier: 65.2 ± 0.6 kcal/mol
Reaction energy: 13.0 ± 0.6 kcal/mol

Reactant: C[C@@H]1CN=C[C@H](O)O1
Product: C=NCC(C)OC=O
Barrier: 87.3 ± 0.6 kcal/mol
Reaction energy: -3.6 ± 0.6 kcal/mol


Reactant: O=C(O)[C@@H]1CCC=C[C@H]1c1cccs1
Product: C1=CC(c2cccs2)CCC1.O=C=O
Barrier: 76.0 ± 1.0 kcal/mol
Reaction energy: -3.3 ± 1.0 kcal/mol


Reactant: CC(C)(C)C(F)NP
Product: CC(C)(C)[CH-]N[PH2+]F
Barrier: 39.6 ± 0.6 kcal/mol
Reaction energy: 29.7 ± 0.6 kcal/mol

Reactant: CC(C)(C)C(F)NP
Product: CC(C)(C)/C=[NH+]/[PH-].F
Barrier: 41.9 ± 0.6 kcal/mol
Reaction energy: 34.5 ± 0.6 kcal/mol

Reactant: CC(C)(C)C(F)NP
Product: CC(C)(C)/C=N/P.F
Barrier: 44.7 ± 0.6 kcal/mol
Reaction energy: 17.4 ± 0.6 kcal/mol

Reactant: CC(C)(C)C(F)NP
Product: CC1(C)CPNC1F.[H][H]
Barrier: 100.9 ± 0.6 kcal/mol
Reaction energy: 13.8 ± 0.6 kcal/mol

Reactant: CC(C)(C)C(F)NP
Product: CC(C)=CNP.CF
Barrier: 102.6 ± 0.6 kcal/mol
Reaction energy: 31.3 ± 0.6 kcal/mol

Reactant: CC(C)(C)C(F)NP
Product: CC(C)C.F/C=N/P
Barrier: 103.9 ± 0.6 kcal/mol
Reaction energy: 24.7 ± 0.6 kcal/mol


Reactant: C/N=C(\C)C1(OB(C)C)CC1
Product: C=C/C(OB(C)C)=C(/C)NC
Barrier: 58.9 ± 0.8 kcal/mol
Reaction energy: -4.7 ± 0.8 kcal/mol